Loss of methane, calculated barrier and reaction energy (electronic energies, gas phase; products apart; closed-shell steps only; from a machine-learned potential)

(barrier, reaction energy; kcal/mol)
CO/N=C1\COCC1C → C.CC1COC=C1N=O: 78.3 ± 0.6, +18.2 ± 0.6
CO[C@](C)(O)[C@H](S)CN → C.COC(=O)C(S)CN: 80.5 ± 0.7, -6.3 ± 0.6
CC1NCC(F)=C1Br → C.Fc1c[nH]cc1Br: 81.2 ± 0.6, -0.5 ± 0.6
CC(=O)N/C=C/C[SiH3] → C.O=C=N/C=C/C[SiH3]: 86.0 ± 0.6, +16.3 ± 0.6
C=C(CCS)C(C)(O)CCC → C.C=C(CCS)C(=O)CCC: 86.8 ± 0.8, +3.5 ± 0.8
C[C@H](N)[C@@H]1CCC=N1 → C.N=CC1CCC=N1: 87.8 ± 2.1, +18.3 ± 0.6
CNSC(C)O → C.CNSC=O: 90.0 ± 0.4, +5.8 ± 0.4
CC(=O)C(=S)C(C)(C)O → C.CC(=O)C(=S)C(C)=O: 91.0 ± 0.7, +13.3 ± 0.6
CC(CCP)PNN → C.NN/P=C\CCP: 92.6 ± 2.1, +18.0 ± 0.6
COCN(C)SC → C.CSN(C)C=O: 99.4 ± 0.5, -17.0 ± 0.5
COC(C)(F)NF → C.CO/C(F)=N/F: 101.5 ± 0.5, +15.7 ± 0.5
COC(C)(F)NF → C.CO/C(F)=N\F: 102.9 ± 0.5, +19.9 ± 0.5